Easiest reactions found, calculated (electronic energies, gas phase; products apart; ±0.7 kcal/mol)

Start: C=CC[C@@](C)(C=O)[C@@H](O)F

| product | reaction energy (kcal/mol) | barrier (kcal/mol) |
|---|---|---|
| C=CCC(C)(C=O)C=O.F | 11.8 | 46.8 |
| C=CCO/C=C(\C)C(O)F | 16.9 | 50.8 |
| C[C@H]1C[C@@](C)(C=O)[C@H](F)O1 | -14.8 | 53.5 |
| C[C@@H]1C[C@@](C)(C=O)[C@H](F)O1 | -15.1 | 57.9 |
| C/C(C=O)=C(\O)F.C=CC | 18.6 | 64.6 |
| C[C@]1([C@@H](O)F)C=CCOC1 | -4.0 | 70.9 |

---

Start: CSC=C=CC(=O)/N=C\O

| product | reaction energy (kcal/mol) | barrier (kcal/mol) |
|---|---|---|
| CSC=C=C/C(O)=N/C=O | 0.3 | 6.1 |
| CSC#C/C=C(/O)NC=O | 0.9 | 45.5 |
| C#CCC(=O)/N=C\O.C=S | 32.7 | 50.9 |
| CSc1ccc(/N=C\O)o1 | -17.2 | 58.3 |
| CSC=C=C=C(O)/N=C\O | 27.3 | 70.0 |

---

Start: C=C(C)COC(O)NCNC

| product | reaction energy (kcal/mol) | barrier (kcal/mol) |
|---|---|---|
| C=C(C)COC=O.CNCN | 1.0 | 37.9 |
| C=C(C)CO/C=N/CNC.O | 8.5 | 48.5 |
| C=C(C)CO/C=N\CNC.O | 10.0 | 53.5 |
| CNCNC1OCC(C)(C)O1 | -12.6 | 54.3 |
| C=C(C)COC(N)O.C=NC | 14.0 | 64.0 |

---

Start: C#C[C@@H](NCCl)[C@H](O)Cl

| product | reaction energy (kcal/mol) | barrier (kcal/mol) |
|---|---|---|
| C#C[C@@H](N=C)[C@H](O)Cl.Cl | 21.0 | 33.2 |
| C#CC(C=O)NCCl.Cl | 13.5 | 42.8 |

---

Start: C[C@@]1(F)OC[SiH2][C@H](Cl)O1

| product | reaction energy (kcal/mol) | barrier (kcal/mol) |
|---|---|---|
| C[C@]1(F)OC[Si@@H](Cl)CO1 | -39.5 | 29.2 |
| C=C1OC[SiH2]C(Cl)O1.F | 27.4 | 53.4 |
| C[Si@H]1O[C@@](C)(F)O[C@H]1Cl | -50.2 | 54.3 |
| CC1(F)OC=[SiH]CO1.Cl | 38.6 | 58.2 |
| C=C(F)OC[SiH2]C(O)Cl | 22.1 | 61.8 |

---

Start: C=C/C(=C(\C)N)C(N)C=O

| product | reaction energy (kcal/mol) | barrier (kcal/mol) |
|---|---|---|
| C=CC1=C(C)N[C@@H](O)[C@H]1N | -7.1 | 35.5 |
| C=C(N)/C(=C\C)C(N)C=O | 3.2 | 41.3 |
| C=C/C(C(C)=N)=C(\N)CO | 2.5 | 43.9 |
| C=C/C(=C/N)C(C)N.[C-]#[O+] | 2.5 | 55.1 |
| C=C=C(C(C)=N)C(N)CO | 21.8 | 74.7 |
| N=C1CCC=C1C(N)C=O.[H][H] | 16.4 | 95.7 |